Loss of hydrogen sulfide: 6 computed examples (gas phase, electronic energies; products apart; closed-shell steps only; ±3 kJ/mol)

reaction energy in kJ/mol
- C[C@H]1[C@H](C)N(CF)C[C@H]1S → C[C@H]1[C@H](C)C=CN1CF.S: +73
- C=CCCCS → C=CCC=C.S: +88
- CO[C@H]1S[C@H](S)NCC1=O → COC1SC=NCC1=O.S: +55
- CCC(C)(CC)N(C)C(O)S → CCC(C)(CC)N(C)C=O.S: -39
- CC/C(SC)=C(\Cl)C(N)S → C/C=C(SC)/C(Cl)=C/N.S: +51
- C=C(COC)C(S)CC → C=C(/C=C/C)COC.S: +66